Easiest reactions found, calculated (gas phase, electronic energies; relative to separate molecules; closed-shell steps only; from a machine-learned potential)

reactant: FO/N=C1\CCN1
product: O=NC1(F)CCN1
barrier: 9.1 ± 2.1 kcal/mol
reaction energy: -59.3 ± 0.5 kcal/mol

reactant: [SiH3]OC1CC=CSC1=S
product: [SiH3]OC1=C([S-])[S+]=CCC1
barrier: 55.0 ± 0.6 kcal/mol
reaction energy: 31.4 ± 2.1 kcal/mol

reactant: [SiH3]OC1CC=CSC1=S
product: S=C1SC[C@H]2C[C@@H]1O[SiH2]2
barrier: 55.8 ± 0.6 kcal/mol
reaction energy: -18.2 ± 0.6 kcal/mol

reactant: [SiH3]OC1CC=CSC1=S
product: [SiH3]O[C@H]1C=CC=[S+][C@H]1[S-]
barrier: 58.2 ± 0.6 kcal/mol
reaction energy: 40.9 ± 2.1 kcal/mol

reactant: [SiH3]OC1CC=CSC1=S
product: [SiH3]OC(=C=S)C/C=C\S
barrier: 68.3 ± 0.6 kcal/mol
reaction energy: 33.1 ± 0.6 kcal/mol

reactant: CC12CN1OOS2
product: CC12CN1OS2=O
barrier: 5.6 ± 0.5 kcal/mol
reaction energy: -47.0 ± 0.5 kcal/mol

reactant: C=COPCC.SCC1=C(Br)NO1
product: CCPO[C@H](C)[C@]1(CS)ON=C1Br
barrier: 23.1 ± 0.9 kcal/mol
reaction energy: -41.7 ± 0.9 kcal/mol

reactant: C=COPCC.SCC1=C(Br)NO1
product: CCPOC(C)N1OC(CS)=C1Br
barrier: 42.1 ± 1.0 kcal/mol
reaction energy: -30.2 ± 0.9 kcal/mol